Calculated barriers for different R in [R]C=CNC([SiH3])C=C ([3,3] sigmatropic shift) (gas phase, no zero-point energy; lowest routes found; from a machine-learned potential, ±2 kJ/mol)

R = trifluoromethyl: C=CC([SiH3])N/C=C/C(F)(F)F → N=CC(C/C=C/[SiH3])C(F)(F)F

R,barrier / kJ/mol,reaction energy / kJ/mol
bromo,124,-60
H,136,-42
trifluoromethyl,141,-36
cyanomethyl,159,-45
silyl,163,-28